Easiest calculated reactions found for OC1CO1, by partner (electronic energies, gas phase; reactants and products apart; closed-shell steps only; from a machine-learned potential)

nitrone: CN(O)COCC=O, barrier 38 ± 3 kJ/mol, ΔE -118 ± 2 kJ/mol
formonitrile oxide: O=CCO/C=N\O, barrier 68 ± 2 kJ/mol, ΔE -178 ± 2 kJ/mol
acetic acid: CC(O)(O)OCC=O, barrier 84 ± 2 kJ/mol, ΔE -72 ± 1 kJ/mol
imidazole: C1=NC=NC1.O=CCO, barrier 142 ± 3 kJ/mol, ΔE -8 ± 3 kJ/mol
methyl vinyl ether: CO[C@@H](C)O[C@@H]1CO1, barrier 158 ± 1 kJ/mol, ΔE -84 ± 1 kJ/mol
ethanol: CCOCC(O)O, barrier 173 ± 1 kJ/mol, ΔE -137 ± 1 kJ/mol
methanethiol: CSCC(O)O, barrier 197 ± 2 kJ/mol, ΔE -174 ± 2 kJ/mol
hydrogen peroxide: O.OOC1CO1, barrier 282 ± 1 kJ/mol, ΔE -21 ± 1 kJ/mol